Reactions found by calculation (gas phase, electronic energies; from a machine-learned potential, ±0.4 kcal/mol)

reactant: C[C@H]1CC[C@@:1]2(C)C1=C[CH2:2]2
product: CC1CC[C:1](C)=C1C=[CH2:2]
bonds: broken C1-C2
reaction energy: -23.8 kcal/mol
barrier: 30.1 kcal/mol